Calculated reactions, lowest barriers found (gas phase, no zero-point energy; products apart; closed-shell steps only; machine-learned potential)

Start: C=CNC(=C=O)C(=O)C(O)=S
- O=C1CC=[NH+]/C1=C(/[O-])C(O)=S: reaction energy -23.9 ± 0.8 kcal/mol, activation energy 14.7 ± 0.8 kcal/mol
- O=C=C1NCCSC(=O)C1=O: reaction energy -16.0 ± 0.8 kcal/mol, activation energy 48.1 ± 0.8 kcal/mol
- C/C=N/C(=C=O)C(=O)C(O)=S: reaction energy -6.7 ± 0.8 kcal/mol, activation energy 61.9 ± 0.8 kcal/mol
- C#C.N=C(C=O)C(=O)C(O)=S: reaction energy 36.6 ± 0.8 kcal/mol, activation energy 78.5 ± 0.8 kcal/mol

Start: CNOC(C)(O)CCO
- CC(=O)CCO.CNO: reaction energy 12.6 ± 0.6 kcal/mol, activation energy 47.0 ± 0.6 kcal/mol
- C=N.CC(O)(O)CCO: reaction energy -17.7 ± 0.6 kcal/mol, activation energy 61.4 ± 0.6 kcal/mol
- C.CNOC(=O)CCO: reaction energy -0.7 ± 0.6 kcal/mol, activation energy 81.9 ± 0.6 kcal/mol

Start: NNC1(ON)CCCC1
- NN=C1CCCC1.NO: reaction energy 9.8 ± 0.6 kcal/mol, activation energy 49.7 ± 0.6 kcal/mol
- CCCC/C(=N/N)ON: reaction energy 7.2 ± 0.6 kcal/mol, activation energy 94.7 ± 0.6 kcal/mol
- CCCC/C(=N\N)ON: reaction energy 4.6 ± 0.6 kcal/mol, activation energy 104.1 ± 0.6 kcal/mol

Start: O=C=C1C=C[SiH2]B1O
- [O+]#CC1=CC[SiH]=[B-]1O: reaction energy 40.2 ± 0.6 kcal/mol, activation energy 51.5 ± 0.6 kcal/mol
- [O+]#CC1C=C[SiH]=[B-]1O: reaction energy 54.8 ± 0.6 kcal/mol, activation energy 66.4 ± 0.6 kcal/mol
- O=CC1=CC=[SiH]B1O: reaction energy 21.1 ± 0.6 kcal/mol, activation energy 75.2 ± 0.6 kcal/mol
- O=C1C2=CC1[SiH2]B2O: reaction energy 68.2 ± 0.6 kcal/mol, activation energy 77.0 ± 0.7 kcal/mol

Start: CC/C(CF)=C(\C)[SiH3]
- C=C(CC)C(C)[SiH2]F: reaction energy -53.8 ± 0.6 kcal/mol, activation energy 48.8 ± 0.6 kcal/mol
- C=C(CC)C(C)=[SiH2].F: reaction energy 25.0 ± 0.6 kcal/mol, activation energy 71.3 ± 0.6 kcal/mol
- C=C([SiH3])C(=C)CC.F: reaction energy 8.2 ± 0.6 kcal/mol, activation energy 71.6 ± 0.6 kcal/mol
- C.C=C([SiH3])C(=C)CF: reaction energy 19.6 ± 0.6 kcal/mol, activation energy 79.2 ± 2.1 kcal/mol

Start: C=C1OCC2CN1CP(N)C2
- C[C@@]12NP3C[C@@H](CO1)CN2C3: reaction energy -18.6 ± 0.8 kcal/mol, activation energy 38.6 ± 0.8 kcal/mol
- C#CN1CC(CO)CP(N)C1: reaction energy 27.6 ± 0.8 kcal/mol, activation energy 60.7 ± 0.8 kcal/mol
- C=C1OCC(/C=P/N)CN1C: reaction energy 13.9 ± 0.8 kcal/mol, activation energy 92.1 ± 0.8 kcal/mol